[R]CC(N)(O)C(F)(F)F (loss of water): computed barriers for 5 substituents R (gas phase, electronic energies; closed-shell steps only; lowest routes found; machine-learned potential)

R = bromo: NC(O)(CBr)C(F)(F)F → N=C(CBr)C(F)(F)F.O

barrier, kJ/mol
NC(O)(Cc1ccc(C(F)(F)F)cc1)C(F)(F)F → N=C(Cc1ccc(C(F)(F)F)cc1)C(F)(F)F.O: 250 ± 5
CC(N)(O)C(F)(F)F → CC(=N)C(F)(F)F.O: 251 ± 2
CS(=O)CC(N)(O)C(F)(F)F → CS(=O)CC(=N)C(F)(F)F.O: 245 ± 3
NC(O)(CBr)C(F)(F)F → N=C(CBr)C(F)(F)F.O: 260 ± 3
NC(=O)CC(N)(O)C(F)(F)F → N=C(CC(N)=O)C(F)(F)F.O: 250 ± 3